[R]C(C=C[SiH3])OC=C (loss of acetaldehyde): computed barriers against R (gas phase, no zero-point energy; closed-shell steps only; lowest routes found; ±3 kJ/mol)

R = hydroxymethyl: C=COC(/C=C/[SiH3])CO → CC=O.OCC=C=C[SiH3]

barrier, kJ/mol
C=COC(/C=C/[SiH3])C(=O)OC → CC=O.COC(=O)C=C=C[SiH3]: 236
C=COC(/C=C/[SiH3])CO → CC=O.OCC=C=C[SiH3]: 239
C=COC(/C=C/[SiH3])CCl → CC=O.[SiH3]C=C=CCCl: 248
C=COC/C=C/[SiH3] → C=C=C[SiH3].CC=O: 253
C=COC(F)/C=C/[SiH3] → CC=O.FC=C=C[SiH3]: 279